Easiest reactions found, calculated (gas phase, no zero-point energy; reactants and products apart; ±0.6 kcal/mol)

reactant: CC1=CC=NC1.OCN=C=NO
product: C[C@H]1CN=C[C@@H]1C(=N/O)/N=C/O
barrier: 27 kcal/mol
reaction energy: -43 kcal/mol


reactant: C=CCC=C.OCCP
product: C=CCC(C)PCCO
barrier: 44 kcal/mol
reaction energy: -27 kcal/mol

reactant: C=CCC=C.OCCP
product: C=CCC(C)OCCP
barrier: 52 kcal/mol
reaction energy: -18 kcal/mol

reactant: C=CCC=C.OCCP
product: C=CCCCPCCO
barrier: 69 kcal/mol
reaction energy: -26 kcal/mol


reactant: CN(O)/C(=C\O)NS
product: C/N=C(/C=O)NS.O
barrier: 22 kcal/mol
reaction energy: -39 kcal/mol

reactant: CN(O)/C(=C\O)NS
product: C/N=C(\C=O)NS.O
barrier: 24 kcal/mol
reaction energy: -36 kcal/mol

reactant: CN(O)/C(=C\O)NS
product: CN(O)/C(CO)=N\S
barrier: 55 kcal/mol
reaction energy: -9 kcal/mol